Addition, calculated (gas phase, no zero-point energy; relative to separate molecules; closed-shell steps only)

barrier, reaction energy in kcal/mol
C=C(C=S)SC.CC(=O)C(C)C | CSC(C)(C=S)C(C)(C)C(C)=O | 31 ± 2 | -17 ± 1
C=NCOCC.COC#CNO | CCOCNCCOC#CNO | 79 ± 1 | -23 ± 1
CC1(S)C=C1.C[C@H]1N[C@@H]1O | C[C@H]1N[C@@H]1O[C@@H]1C[C@]1(C)S | 43 ± 1 | -39 ± 1
C=C1CCC=N1.CCN1C=C1Cl | C[C@H](N1C=C1Cl)[C@@]1(C)CCC=N1 | 53 ± 2 | -26 ± 1
C/C=C1/OB1O.CC1C=C1C#N | C=C[C@]1([C@@H]2[C@@H](C)[C@H]2C#N)OB1O | 18 ± 1 | -58 ± 1
CCSC=C=S.COCCO | CCS/C=C(/S)OCCOC | 25 ± 1 | -16 ± 1
C=NC=O.CC(=O)OP | C=NC(O)OC(=C)OP | 40 ± 1 | 18 ± 1
C=CCNCS.NC1CC2=C1C2 | N[C@H]1C[C@H]2C[C@]21C/C=C\NCS | 4 ± 1 | -92 ± 1
C=C(Cl)C(C)O.CC1=CON1Cl | C=C(Cl)[C@H](C)O[C@@]1(C)CON1Cl | 48 ± 1 | -23 ± 1
C/C(O)=N\F.C/N=N\C | C=NN(C)C(C)(O)NF | 43 ± 1 | -16 ± 1